Reactions found by calculation (electronic energies, gas phase; reactants and products apart; closed-shell steps only)

reactant: C[SiH2:1]C1SS1.NC[C:2](CCl)=[O:3]
product: C[Si@H:1](C1SS1)[O:3][C@@H:2](CN)CCl
bonds: broken Si1-H4; formed Si1-O3, H4-C2
barrier: 126 ± 3 kJ/mol
reaction energy: -191 ± 3 kJ/mol

---

reactant: CC[CH:3]([O:2]/C=[CH:1]/C)[CH2:4]C
product: CC/[CH:3]=[CH:4]\C.C[CH2:1]C=[O:2]
bonds: broken O2-C3, C4-H5; formed C1-H5
barrier: 201 ± 2 kJ/mol
reaction energy: 36 ± 2 kJ/mol

reactant: C/C=C/[O:1][CH:2](CC)[CH2:3]C
product: C/C=C/[OH:1].CC/[CH:2]=[CH:3]/C
bonds: broken O1-C2, C3-H4; formed O1-H4
barrier: 285 ± 2 kJ/mol
reaction energy: 68 ± 2 kJ/mol

reactant: CC[CH:3](CC)[O:2]/C=[CH:1]/C
product: CC[CH:3](CC)[CH:1](C)C=[O:2]
bonds: broken O2-C3; formed C1-C3
barrier: 294 ± 9 kJ/mol
reaction energy: -55 ± 2 kJ/mol

reactant: CCC(CC)O/[CH:3]=[CH:2]/[CH3:1]
product: CCC(CC)O[CH:3]1[CH2:1][CH2:2]1
bonds: broken C1-H4; formed C1-C3, C2-H4
barrier: 348 ± 8 kJ/mol
reaction energy: 47 ± 2 kJ/mol

reactant: CCC(C[CH3:3])O/[CH:2]=[CH:1]/C
product: CC[C@@H]1C[CH2:3][C@H:2]([CH2:1]C)O1
bonds: broken C3-H4; formed C1-H4, C2-C3
barrier: 386 ± 2 kJ/mol
reaction energy: -72 ± 2 kJ/mol

reactant: C/C=[CH:1]/[O:2][CH:3](CC)CC
product: CC=[CH2:1].CC[C:3](CC)=[O:2]
bonds: broken C1-O2, C3-H4; formed C1-H4
barrier: 408 ± 2 kJ/mol
reaction energy: 10 ± 2 kJ/mol

---

reactant: CC/C=[C:1](\[Cl:2])[CH:3](C)[SiH2]N
product: CCC=[C:1]=[C:3](C)[SiH2]N.[ClH:2]
bonds: broken C1-Cl2, C3-H4; formed Cl2-H4
barrier: 237 ± 3 kJ/mol
reaction energy: 111 ± 3 kJ/mol

reactant: CC/C=[C:1](\[Cl:2])[CH:3](C)[SiH2:4]N
product: CCC=[C:1]=[CH:3]C.N[SiH2:4][Cl:2]
bonds: broken C1-Cl2, C3-Si4; formed Cl2-Si4
barrier: 260 ± 3 kJ/mol
reaction energy: 12 ± 3 kJ/mol

reactant: CC/[CH:1]=[C:2](\Cl)C(C)[SiH2][NH2:3]
product: CC[C@@H:1]1[C@@H:2](Cl)[C@@H](C)[SiH2][NH:3]1
bonds: broken N3-H4; formed C1-N3, C2-H4
barrier: 341 ± 3 kJ/mol
reaction energy: -32 ± 3 kJ/mol

reactant: CC/[CH:1]=[C:2](\Cl)C(C)[SiH2][NH2:3]
product: CC[C@@H:1]1[C@@H:2](Cl)[C@H](C)[SiH2][NH:3]1
bonds: broken N3-H4; formed C1-N3, C2-H4
barrier: 343 ± 3 kJ/mol
reaction energy: -37 ± 3 kJ/mol

reactant: CC/C=C(\Cl)[CH:1](C)[SiH2:2][NH2:3]
product: CC/C=C(\Cl)[CH2:1]C.[SiH2:2]=[NH:3]
bonds: broken C1-Si2, N3-H4; formed C1-H4
barrier: 366 ± 3 kJ/mol
reaction energy: 214 ± 3 kJ/mol